Computed reactant, transition state and product (gas phase, no zero-point energy; from a machine-learned potential, ±0.7 kcal/mol)

CC/C=C\N1CPCC1S → CC/C=C\[NH+]1CPCC1[S-] ([1,3] hydrogen shift)

Reactant (Å):
C 3.0 -0.8 1.2
C 1.6 -1.5 0.9
C 0.5 -0.9 1.7
C -0.6 -0.2 1.1
N -0.8 0.1 -0.2
C 0.3 0.7 -0.9
P -0.3 2.1 -2.0
C -2.0 1.2 -1.9
C -2.1 0.6 -0.5
S -3.4 -0.6 -0.4
H 3.2 -0.8 2.3
H 3.8 -1.3 0.7
H 3.0 0.2 0.9
H 1.7 -2.5 1.2
H 1.4 -1.5 -0.1
H 0.5 -1.0 2.7
H -1.4 0.0 1.8
H 1.1 1.1 -0.2
H 0.8 0.0 -1.6
H -0.6 3.0 -0.9
H -2.0 0.5 -2.7
H -2.8 1.9 -2.1
H -2.4 1.4 0.2
H -2.9 -1.5 -1.2

Transition state (Å), 30 kcal/mol above it:
C 2.9 -1.0 1.2
C 1.4 -1.5 1.0
C 0.4 -0.7 1.7
C -0.6 0.0 1.1
N -0.8 0.0 -0.3
C 0.2 0.5 -1.1
P -0.3 2.2 -1.9
C -2.0 1.5 -1.9
C -2.2 0.6 -0.6
S -3.1 -0.9 -0.8
H 3.1 -0.9 2.2
H 3.6 -1.6 0.7
H 3.0 0.0 0.7
H 1.4 -2.5 1.5
H 1.2 -1.7 -0.0
H 0.5 -0.6 2.8
H -1.3 0.6 1.7
H 1.2 0.6 -0.6
H 0.4 -0.2 -2.0
H -0.4 2.8 -0.6
H -2.1 0.8 -2.8
H -2.8 2.2 -1.9
H -2.5 1.2 0.2
H -1.5 -1.1 -0.6

Product (Å), at 21 kcal/mol:
C 2.5 -2.0 0.9
C 1.0 -2.0 0.7
C 0.4 -1.0 1.6
C -0.3 0.1 1.2
N -0.6 0.4 -0.2
C 0.5 1.4 -0.7
P -0.4 2.6 -1.9
C -1.9 1.5 -1.8
C -2.0 0.9 -0.5
S -3.1 -0.5 -0.3
H 2.8 -2.2 1.9
H 3.0 -2.8 0.3
H 3.0 -1.1 0.6
H 0.6 -3.0 1.0
H 0.8 -1.9 -0.3
H 0.5 -1.1 2.6
H -0.8 0.8 1.9
H 0.9 2.0 0.1
H 1.3 0.9 -1.2
H -0.8 3.5 -0.9
H -1.9 0.7 -2.6
H -2.8 2.1 -2.0
H -2.2 1.7 0.3
H -0.5 -0.4 -0.7

Changing bonds at start, saddle and product (Å; atoms numbered as listed): S10-H24 1.34, 1.69, 2.55; N5-H24 2.81, 1.28, 1.02


C=C(/C=C/C)N(C)O → C/C=C/C(C)=[N+](\C)[O-] ([1,4] hydrogen shift)

Reactant (Å):
C 1.2 -1.7 -0.3
C 0.1 -0.9 -0.4
C -0.4 -0.1 0.7
C 0.3 0.5 1.6
C -0.3 1.2 2.8
N -0.6 -0.7 -1.6
C -0.8 0.7 -2.0
O 0.0 -1.4 -2.7
H 1.6 -2.3 -1.1
H 1.6 -1.8 0.7
H -1.5 -0.1 0.8
H 1.4 0.5 1.5
H 0.0 2.3 2.8
H -1.4 1.2 2.8
H 0.1 0.8 3.7
H -1.4 1.2 -1.2
H -1.4 0.7 -2.9
H 0.1 1.2 -2.2
H 0.9 -1.0 -2.8

Transition state (Å), 27 kcal/mol above it:
C 0.6 -2.3 -0.5
C 0.0 -1.0 -0.4
C -0.4 -0.3 0.8
C 0.0 0.8 1.3
C -0.4 1.5 2.6
N 0.1 -0.3 -1.6
C -0.3 1.0 -1.9
O 0.8 -1.0 -2.5
H 0.2 -3.0 -1.2
H 0.9 -2.7 0.5
H -1.2 -0.9 1.4
H 0.8 1.3 0.7
H -0.8 2.5 2.4
H -1.1 0.9 3.1
H 0.5 1.6 3.2
H -1.0 1.4 -1.1
H -0.9 1.0 -2.8
H 0.5 1.6 -2.0
H 1.3 -1.8 -1.7

Product (Å), at -8 kcal/mol:
C 0.5 -2.4 -0.5
C 0.1 -0.9 -0.5
C -0.3 -0.3 0.8
C 0.1 0.9 1.2
C -0.3 1.5 2.5
N 0.1 -0.3 -1.7
C -0.4 1.0 -1.9
O 0.5 -0.9 -2.7
H -0.0 -2.9 -1.3
H 0.3 -2.8 0.5
H -0.8 -0.9 1.5
H 0.7 1.6 0.5
H -0.9 2.4 2.4
H -0.9 0.8 3.1
H 0.6 1.8 3.1
H -1.0 1.4 -1.1
H -0.9 1.0 -2.8
H 0.5 1.7 -2.0
H 1.6 -2.5 -0.7

Changing bonds at start, saddle and product (Å; atoms numbered as listed): O8-H19 0.97, 1.22, 2.71; C1-H19 2.57, 1.46, 1.09


NC1=NC(Cl)(CS)CC1 → Cl.NC1=CCC(CS)=N1 (loss of hydrogen chloride)

Reactant (Å):
N 1.2 -2.1 1.3
C 0.6 -1.1 0.5
N 0.7 0.1 0.7
C 0.0 0.8 -0.4
Cl 1.3 1.4 -1.5
C -0.8 2.0 0.2
S 0.2 3.3 1.1
C -0.9 -0.2 -1.1
C -0.1 -1.5 -0.8
H 1.8 -1.8 2.0
H 1.3 -3.0 0.9
H -1.6 1.6 0.8
H -1.2 2.5 -0.7
H 0.8 2.4 1.9
H -1.8 -0.2 -0.6
H -1.0 0.0 -2.1
H 0.6 -1.7 -1.6
H -0.7 -2.4 -0.7

Transition state (Å), 28 kcal/mol above it:
N 1.5 -1.9 1.1
C 0.6 -1.1 0.5
N 0.5 0.2 0.9
C -0.4 0.7 0.1
Cl 1.5 0.1 -2.6
C -0.8 2.1 0.2
S 0.1 3.2 1.3
C -1.1 -0.3 -0.8
C -0.1 -1.4 -0.7
H 2.1 -1.4 1.7
H 1.8 -2.8 0.7
H -1.9 2.2 0.5
H -0.7 2.5 -0.8
H 0.4 2.2 2.2
H -2.1 -0.5 -0.3
H -1.2 0.1 -1.8
H 0.6 -1.1 -1.6
H -0.4 -2.5 -0.9

Product (Å), at 19 kcal/mol:
N 1.5 -1.9 1.1
C 0.5 -1.2 0.5
N 0.4 0.2 0.9
C -0.5 0.7 0.2
Cl 2.0 -0.2 -2.6
C -1.0 2.1 0.3
S 0.1 3.2 1.3
C -1.2 -0.3 -0.8
C -0.3 -1.5 -0.5
H 2.2 -1.4 1.5
H 1.8 -2.8 0.7
H -2.0 2.1 0.8
H -1.1 2.6 -0.7
H 0.6 2.2 2.0
H -2.2 -0.4 -0.5
H -1.1 0.1 -1.8
H 1.2 -0.8 -1.8
H -0.5 -2.5 -1.0

Changing bonds at start, saddle and product (Å; atoms numbered as listed): C4-Cl5 1.82, 3.44, 3.88; C9-H17 1.09, 1.22, 2.13; Cl5-H17 3.21, 1.78, 1.30